Loss of hydrogen cyanide, calculated barrier (gas phase, electronic energies; closed-shell steps only)

barrier in eV
C=NOC#CC(=O)O → C#N.O=C=CC(=O)O: 0.33 ± 0.02
C=NO/C(O)=C(/C)S → C#N.CC(S)C(=O)O: 0.54 ± 0.02
N=C[C@]1(N=S)C[C@@H](CCl)CO1 → C#N.S/N=C1\CC(CCl)CO1: 0.91 ± 0.09
C=CC(N)(N=C)N(C)CC → C#N.C/C=C(\N)N(C)CC: 1.77 ± 0.03
NCCC/N=C\Cl → C#N.NCCCCl: 2.62 ± 0.02
C=C[C@H](CC#N)C[C@@H](N)C=C → C#N.C=CC(=C)CC(N)C=C: 3.73 ± 0.09
C=CCCC(C=C)CC#N → C#N.C=CCCC(=C)C=C: 4.06 ± 0.09
CC(CN)SCC=N → C#N.CSC(C)CN: 4.39 ± 0.02
N#CCCCC(Br)C1CC1 → C#N.C=CCC(Br)C1CC1: 4.47 ± 0.03
N#CCCCBr → C#N.C=CCBr: 4.56 ± 0.02